Loss of methanethiol, calculated barrier and reaction energy (electronic energies, gas phase; products apart; closed-shell steps only; from a machine-learned potential, ±0.6 kcal/mol)

barrier, reaction energy in kcal/mol
CSC1(NC#N)CC=CN1>>CS.N#C/N=C1\CC=CN1  38.3  1.6
C=C(O)NCSC>>C=NC(=C)O.CS  55.1  21.4
CNCC(=C=CS)SC>>CNCC#CC=S.CS  41.4  23.1
CS[C@](C)(S)[C@H](N)O>>CC(=S)C(N)O.CS  35.3  18.4
C/N=C\C(C)SC>>C=N/C=C\C.CS  61.5  20.2
CO[C@H](C)[C@@](C)(O)SC>>COC(C)C(C)=O.CS  47.6  11.9